Calculated reactions (gas phase, no zero-point energy; relative to separate molecules; products apart, ions in contact; machine-learned potential)

reactant: COC[OH+:1]CC(C)=[CH2:2]
product: COC[O:1]C[C+](C)[CH3:2]
bonds: broken O1–H3; formed C2–H3
reaction energy: 17 ± 1 kJ/mol
barrier: 105 ± 1 kJ/mol

reactant: C=C(C)C[OH+:1][CH2:2][O:3][CH3:4]
product: C=C(C)C[OH+:1][CH3:4].[CH2:2]=[O:3]
bonds: broken O1–C2, O3–C4; formed O1–C4
reaction energy: -17 ± 1 kJ/mol
barrier: 248 ± 1 kJ/mol

reactant: C/N=[C:2](/SC)[Br:3].CC(CS)[SiH3:1]
product: C/N=[CH:2]/SC.CC(CS)[SiH2:1][Br:3]
bonds: broken Si1–H4, C2–Br3; formed Si1–Br3, H4–C2
reaction energy: -138 ± 3 kJ/mol
barrier: 163 ± 3 kJ/mol

reactant: CC(C)(C[OH2+:1])[OH:2]
product: CC(C)(C[OH:1])[OH2+:2]
bonds: broken O1–H3; formed O2–H3
reaction energy: -13 ± 1 kJ/mol
barrier: 6 ± 1 kJ/mol

reactant: CC(C)([CH2:1][OH2+:2])[OH:3]
product: CC1(C)[CH2:1][OH+:3]1.[OH2:2]
bonds: broken C1–O2; formed C1–O3
reaction energy: 55 ± 1 kJ/mol
barrier: 88 ± 1 kJ/mol

reactant: C[C:1](O)([CH3:2])[CH2:3][OH2+:4]
product: C[C:1](=[OH+])[CH2:3][CH3:2].[OH2:4]
bonds: broken C1–C2, C3–O4; formed C2–C3
reaction energy: -52 ± 1 kJ/mol
barrier: 103 ± 1 kJ/mol

reactant: CC(C)(O)[CH2:1][OH2+:2]
product: CC(C)(O)[CH:1]=[OH+:2].[H:3][H:4]
bonds: broken C1–H3, O2–H4; formed H3–H4
reaction energy: 110 ± 1 kJ/mol
barrier: 277 ± 1 kJ/mol

reactant: C[C:2](N)(C[OH2+:3])[CH3:1]
product: C[C:2](=[NH2+])C[OH:3].[CH4:1]
bonds: broken C1–C2, O3–H4; formed C1–H4
reaction energy: -87 ± 2 kJ/mol
barrier: 122 ± 2 kJ/mol

reactant: C[C:1](C)(C[OH2+:2])[CH2:3]C
product: C[C+:1](C)C[OH:2].C[CH3:3]
bonds: broken C1–C3, O2–H4; formed C3–H4
reaction energy: 104 ± 1 kJ/mol
barrier: 155 ± 1 kJ/mol

reactant: CC[C:2](C)(C[OH2+:3])[CH3:1]
product: CC[C+:2](C)C[OH:3].[CH4:1]
bonds: broken C1–C2, O3–H4; formed C1–H4
reaction energy: 74 ± 1 kJ/mol
barrier: 163 ± 1 kJ/mol

reactant: CCC(C)(C)[CH2:1][OH2+:2]
product: CCC(C)(C)[CH:1]=[OH+:2].[H:3][H:4]
bonds: broken C1–H3, O2–H4; formed H3–H4
reaction energy: 92 ± 1 kJ/mol
barrier: 260 ± 1 kJ/mol

reactant: CC(C)(Cc1cccc[cH:2]1)C[OH2+:1]
product: CC(C)(CC1=C[CH+]C=C[CH2:2]1)C[OH:1]
bonds: broken O1–H3; formed C2–H3
reaction energy: 44 ± 2 kJ/mol
barrier: 58 ± 2 kJ/mol

reactant: CC(C)(CC(O)=[O:3])[CH2:1][OH2+:2]
product: CC1(C)CC(=[OH+])[O:3][CH2:1]1.[OH2:2]
bonds: broken C1–O2; formed C1–O3
reaction energy: -50 ± 2 kJ/mol
barrier: 51 ± 2 kJ/mol

reactant: CC(C)(C[OH2+])[CH2:1][C:2](=O)[OH:3]
product: CC(C)(C[OH2+])[CH:1]=[C:2]=O.[OH2:3]
bonds: broken C1–H4, C2–O3; formed O3–H4
reaction energy: 164 ± 2 kJ/mol
barrier: 354 ± 2 kJ/mol

reactant: C[C:1](C)([CH2:2][OH2+:3])[SiH3:4]
product: C[C+:1](C)[CH2:2][SiH3:4].[OH2:3]
bonds: broken C1–Si4, C2–O3; formed C2–Si4
reaction energy: -71 ± 2 kJ/mol
barrier: 47 ± 2 kJ/mol

reactant: C[C:2]([SiH3])([CH3:1])[CH2:3][OH2+:4]
product: C[C+:2]([SiH3])[CH2:3][CH3:1].[OH2:4]
bonds: broken C1–C2, C3–O4; formed C1–C3
reaction energy: 19 ± 2 kJ/mol
barrier: 56 ± 2 kJ/mol

reactant: C[C:2]([SiH3])(C[OH2+:3])[CH3:1]
product: C[C+:2]([SiH3])C[OH:3].[CH4:1]
bonds: broken C1–C2, O3–H4; formed C1–H4
reaction energy: 113 ± 2 kJ/mol
barrier: 168 ± 2 kJ/mol

reactant: CC(C)([SiH3])[CH2:1][OH2+:2]
product: CC(C)([SiH3])[CH:1]=[OH+:2].[H:3][H:4]
bonds: broken C1–H3, O2–H4; formed H3–H4
reaction energy: 47 ± 2 kJ/mol
barrier: 253 ± 2 kJ/mol

reactant: CC(C)(C[OH2+:1])c1ccc[s:2]1
product: CC(C)(C[OH:1])c1ccc[sH+:2]1
bonds: broken O1–H3; formed S2–H3
reaction energy: 32 ± 3 kJ/mol
barrier: 36 ± 3 kJ/mol

reactant: C[C:1](c1cccs1)([CH3:2])[CH2:3][OH2+:4]
product: C/[C:1](=C1\C=CC=[S+]1)[CH2:3][CH3:2].[OH2:4]
bonds: broken C1–C2, C3–O4; formed C2–C3
reaction energy: -66 ± 3 kJ/mol
barrier: 92 ± 3 kJ/mol

reactant: C[C:2](C[OH2+:3])(c1cccs1)[CH3:1]
product: C/[C:2](C[OH:3])=C1\C=CC=[S+]1.[CH4:1]
bonds: broken C1–C2, O3–H4; formed C1–H4
reaction energy: 14 ± 3 kJ/mol
barrier: 185 ± 3 kJ/mol

reactant: CC(C)([CH2:1][OH2+:2])[Br:3]
product: CC1(C)[CH2:1][Br+:3]1.[OH2:2]
bonds: broken C1–O2; formed C1–Br3
reaction energy: 6 ± 2 kJ/mol
barrier: 43 ± 2 kJ/mol

reactant: C[C:2](Br)([CH3:1])[CH2:3][OH2+:4]
product: C[C+:2](Br)[CH2:3][CH3:1].[OH2:4]
bonds: broken C1–C2, C3–O4; formed C1–C3
reaction energy: 29 ± 2 kJ/mol
barrier: 106 ± 2 kJ/mol

reactant: CC(C)(C[O:3]C)[CH2:1][OH2+:2]
product: CC1(C)C[O+:3](C)[CH2:1]1.[OH2:2]
bonds: broken C1–O2; formed C1–O3
reaction energy: -13 ± 1 kJ/mol
barrier: 50 ± 1 kJ/mol

reactant: COC[C:1](C)(C[OH2+:3])[CH3:2]
product: COC[C+:1](C)C[OH:3].[CH4:2]
bonds: broken C1–C2, O3–H4; formed C2–H4
reaction energy: 83 ± 1 kJ/mol
barrier: 167 ± 1 kJ/mol

reactant: COC[C:2](C)([CH3:1])[CH2:3][OH2+]
product: COC[C:2](C)=[CH2:1].[OH2+][CH3:3]
bonds: broken C1–H4, C2–C3; formed C3–H4
reaction energy: 106 ± 1 kJ/mol
barrier: 383 ± 2 kJ/mol

reactant: CC(C)(C[OH2+])[CH2:1][O:2][CH3:3]
product: CC(C)(C[OH2+])[CH:1]=[O:2].[CH4:3]
bonds: broken C1–H4, O2–C3; formed C3–H4
reaction energy: 19 ± 1 kJ/mol
barrier: 396 ± 8 kJ/mol

reactant: CC(C)(C#[N:2])C[OH2+:1]
product: CC(C)(C#[NH+:2])C[OH:1]
bonds: broken O1–H3; formed N2–H3
reaction energy: -54 ± 2 kJ/mol
barrier: 55 ± 2 kJ/mol

reactant: C[C:1](C#N)([CH3:2])[CH2:3][OH2+:4]
product: C[C:1](C#N)([CH2:3][CH3:2])[OH2+:4]
bonds: broken C1–C2, C3–O4; formed C1–O4, C2–C3
reaction energy: 21 ± 2 kJ/mol
barrier: 102 ± 2 kJ/mol

reactant: C[C:1](C)([CH2:2][OH2+:3])[C:4]#N
product: C[C+:1](C)[CH2:2][C:4]#N.[OH2:3]
bonds: broken C1–C4, C2–O3; formed C2–C4
reaction energy: 36 ± 2 kJ/mol
barrier: 121 ± 2 kJ/mol